Easiest reactions found, calculated (gas phase, no zero-point energy; reactants and products apart)

Reactions of CN1OCONC1(C)Cl

| product | barrier (kcal/mol) | reaction energy (kcal/mol) | kind |
|---|---|---|---|
| CC1=NOCON1C.Cl | 28.9 ± 0.6 | 5.3 ± 0.7 | loss of hydrogen chloride |
| CNC(C)(Cl)NOC=O | 58.0 ± 2.1 | -45.2 ± 0.7 |  |
| C[NH+]1O[CH-]ONC1(C)Cl | 72.7 ± 0.7 | 71.8 ± 0.6 | hydrogen shift |

---

Reactions of CC(=O)[OH+]CCC1CO1

| product | barrier (kcal/mol) | reaction energy (kcal/mol) | kind |
|---|---|---|---|
| CC(=[OH+])OCCC1CO1 | 29.6 ± 0.4 | -26.8 ± 0.4 | [1,3] hydrogen shift |

---

Reactions of F[C@H]1C[C@@H]2CS[C@@H]21

| product | barrier (kcal/mol) | reaction energy (kcal/mol) | kind |
|---|---|---|---|
| C=CCC(F)C=S | 54.0 ± 2.1 | -0.4 ± 0.5 |  |
| FC1=CC(CS)C1 | 57.0 ± 2.1 | 4.0 ± 0.5 |  |
| C1=C[C@@H]2CS[C@H]12.F | 61.0 ± 0.5 | 17.7 ± 0.5 | loss of hydrogen fluoride |

---

Reactions of C=C=C1C=CN1.CC/C(F)=N/C

| product | barrier (kcal/mol) | reaction energy (kcal/mol) | kind |
|---|---|---|---|
| C=C=C1N=C[C@H]1[C@@](F)(CC)NC | 30.3 ± 0.9 | -23.2 ± 0.8 | addition |